Calculated relative energies of isomers, kcal/mol (electronic energies, gas phase; best shapes found)

C=CCC(=[NH2+])CCC(=O)O  0
C=CCC1([NH3+])CC=C(O)O1  30 ± 1
C=CC/C(N)=C/CC(O)=[OH+]  32 ± 1
C=CCC(=N)CCC(O)=[OH+]  42 ± 1

---

C=C[C@@]1(F)N[C@@]1(C)C#N  0
C=C/C(F)=N/C(C)=C=N  8 ± 1
C=C(NC#CC)C(=N)F  12 ± 1
C=C1C(=N)[C-](C)[NH+]=C1F  15 ± 2
C=C=C(F)NC(C)=C=N  41 ± 1

---

CC(=[NH2+])c1ccc(F)cc1  0
C=C(N)C1=C[CH+]C(F)=CC1  50 ± 1
CC(=N)C1C=C[C+](F)C=C1  51 ± 1
C=C(N)C1C=C[C+](F)C=C1  53 ± 1

---

CCCC=[NH2+]  0
[NH3+]C1CCC1  9 ± 1
C[C@@H]1C[C@H]1[NH3+]  14 ± 1